Computed activation energies (electronic energies, gas phase; relative to separate molecules; closed-shell steps only; machine-learned potential, ±0.6 kcal/mol)

{"reactant": "CCC(O)COCN", "reactions_kcal_mol": [{"product": "C=N.CCC(O)CO", "barrier": 57}, {"product": "C=N.CCC(O)C=O.[H][H]", "barrier": 74}, {"product": "CC/C=C/OCN.O", "barrier": 74, "type": "loss of water"}, {"product": "C/C=C/COCN.O", "barrier": 75, "type": "loss of water"}, {"product": "CC.NCOCC=O", "barrier": 91, "type": "loss of ethane"}, {"product": "CCC=O.COCN", "barrier": 99}]}

{"reactant": "CC1=CNCO1.CP1CC=CN1", "reactions_kcal_mol": [{"product": "CP1CC[C@@H]([C@@]2(C)C=NCO2)N1", "barrier": 30, "type": "addition"}, {"product": "CP1C[C@@H]([C@]2(C)CNCO2)C=N1", "barrier": 35, "type": "addition"}, {"product": "CC1C=NCO1.CP1CC=CN1", "barrier": 53}]}

{"reactant": "C=C(S)OC#CC", "reactions_kcal_mol": [{"product": "C=C=S.CC=C=O", "barrier": 27}, {"product": "C#CS.CC=C=O", "barrier": 45}, {"product": "C=C=S.CC#CO", "barrier": 47}, {"product": "C=C=C1OC1(C)S", "barrier": 67}]}

{"reactant": "C/[S+]=C(/Cc1ccco1)OC(C)(C)C", "reactions_kcal_mol": [{"product": "C/[S+]=C(/Cc1ccco1)OCC(C)C", "barrier": 36}]}